Lowest calculated barriers found (electronic energies, gas phase; reactants and products apart; closed-shell steps only; from a machine-learned potential)

{
  "reactant": "CC/N=C\\c1cn(C)cn1",
  "reactions_kcal_mol": [
    {
      "product": "C/C=N\\C=C1/CN(C)C=N1",
      "barrier": 45.0,
      "reaction_energy": 15.6,
      "error": 0.7,
      "type": "[1,5] hydrogen shift"
    },
    {
      "product": "CC/N=C\\C1=NC=NC1C",
      "barrier": 66.8,
      "reaction_energy": 12.9,
      "error": 0.7,
      "type": "[1,5] shift of a group"
    },
    {
      "product": "C=N/C=C1/N=CN(C)C1C",
      "barrier": 72.5,
      "reaction_energy": 15.7,
      "error": 0.7,
      "type": "[1,5] shift of a group"
    },
    {
      "product": "C/C=N/[C@@H]1[C@H]2N=CN(C)[C@H]21",
      "barrier": 72.7,
      "reaction_energy": 29.3,
      "error": 0.7
    }
  ]
}

---

{
  "reactant": "N/C=C(/N)CC(O)(O)O",
  "reactions_kcal_mol": [
    {
      "product": "N/C=C(/N)CC(=O)O.O",
      "barrier": 41.9,
      "reaction_energy": 1.7,
      "error": 0.6,
      "type": "loss of water"
    },
    {
      "product": "C=C(N)CN.O=C(O)O",
      "barrier": 51.2,
      "reaction_energy": -0.4,
      "error": 0.6
    },
    {
      "product": "N=C(CN)CC(O)(O)O",
      "barrier": 65.7,
      "reaction_energy": -1.6,
      "error": 0.6,
      "type": "[1,3] hydrogen shift"
    },
    {
      "product": "C/C(N)=C\\N.O=C(O)O",
      "barrier": 82.0,
      "reaction_energy": 0.8,
      "error": 0.7
    }
  ]
}

---

{
  "reactant": "C=C=C(P)C=C.ClN=C1CC1",
  "reactions_kcal_mol": [
    {
      "product": "C=C1C(P)=CCC2(CC2)N1Cl",
      "barrier": 16.1,
      "reaction_energy": -59.8,
      "error": 0.8,
      "type": "[4+2] cycloaddition"
    },
    {
      "product": "C=C1C/C(=N\\Cl)CCC=C1P",
      "barrier": 34.6,
      "reaction_energy": -77.0,
      "error": 2.1
    },
    {
      "product": "C=CC(P)(C=C)N(Cl)C1=CC1",
      "barrier": 44.1,
      "reaction_energy": -0.3,
      "error": 0.8,
      "type": "addition"
    },
    {
      "product": "C=C(/C(P)=C\\C)C1C/C1=N\\Cl",
      "barrier": 51.1,
      "reaction_energy": -37.1,
      "error": 0.8,
      "type": "addition"
    },
    {
      "product": "C=C(/C(P)=C\\C)C1C/C1=N/Cl",
      "barrier": 52.0,
      "reaction_energy": -36.7,
      "error": 0.8,
      "type": "addition"
    },
    {
      "product": "C=C=C(P)CCN(Cl)C1=CC1",
      "barrier": 52.4,
      "reaction_energy": 4.2,
      "error": 0.9,
      "type": "addition"
    }
  ]
}

---

{
  "reactant": "NSC/C(N)=C(/O)OCCl",
  "reactions_kcal_mol": [
    {
      "product": "NSCC(N)=C=O.OCCl",
      "barrier": 55.1,
      "reaction_energy": 22.1,
      "error": 0.7
    }
  ]
}

---

{
  "reactant": "C=CC=C.COOC",
  "reactions_kcal_mol": [
    {
      "product": "C/C=C\\COC.C=O",
      "barrier": 35.4,
      "reaction_energy": -56.0,
      "error": 2.0
    },
    {
      "product": "C/C=C\\CCOOC",
      "barrier": 53.7,
      "reaction_energy": -23.8,
      "error": 2.0,
      "type": "addition"
    }
  ]
}

---

{
  "reactant": "C#CCBOC(O)=S",
  "reactions_kcal_mol": [
    {
      "product": "C#CCBOC(=O)S",
      "barrier": 29.8,
      "reaction_energy": -6.4,
      "error": 0.6,
      "type": "[1,3] hydrogen shift"
    },
    {
      "product": "C#CCB=O.O=C=S.[H][H]",
      "barrier": 41.7,
      "reaction_energy": -0.1,
      "error": 0.6
    }
  ]
}

---

{
  "reactant": "CCO[C@@H]1N=C[C@H]1O",
  "reactions_kcal_mol": [
    {
      "product": "CCO/C=N/C=C/O",
      "barrier": 22.1,
      "reaction_energy": -18.1,
      "error": 0.6,
      "type": "ring opening"
    },
    {
      "product": "CC=O.OC1C=NC1",
      "barrier": 55.9,
      "reaction_energy": 9.9,
      "error": 0.6,
      "type": "loss of acetaldehyde"
    },
    {
      "product": "[C-]#[N+]C(CO)OCC",
      "barrier": 68.6,
      "reaction_energy": -6.5,
      "error": 0.6
    },
    {
      "product": "CCO[C@@H]1N[C@H]2O[C@@H]12",
      "barrier": 73.3,
      "reaction_energy": 14.8,
      "error": 0.6
    },
    {
      "product": "CCOC/N=C\\C=O",
      "barrier": 80.9,
      "reaction_energy": -7.7,
      "error": 0.6
    }
  ]
}

---

{
  "reactant": "CC1=C(N)OC1F",
  "reactions_kcal_mol": [
    {
      "product": "C/C(=C\\F)C(N)=O",
      "barrier": 18.1,
      "reaction_energy": -32.7,
      "error": 0.5,
      "type": "ring opening"
    },
    {
      "product": "CC#CN.O=CF",
      "barrier": 44.9,
      "reaction_energy": 14.1,
      "error": 0.5,
      "type": "retro-[2+2] cycloaddition"
    }
  ]
}

---

{
  "reactant": "C/C=N/C(C)(S)C(=C=O)CC",
  "reactions_kcal_mol": [
    {
      "product": "C/C=[NH+]/C(C)([S-])C(=C=O)CC",
      "barrier": 29.1,
      "reaction_energy": 19.5,
      "error": 0.8,
      "type": "[1,3] hydrogen shift"
    },
    {
      "product": "C/C=N/[C@@](C)([S-])[C@H](C#[O+])CC",
      "barrier": 40.6,
      "reaction_energy": 31.1,
      "error": 0.8,
      "type": "[1,3] hydrogen shift"
    },
    {
      "product": "CCC#COC(C)/N=C(/C)S",
      "barrier": 49.7,
      "reaction_energy": 30.1,
      "error": 0.8,
      "type": "[3,3] sigmatropic shift"
    },
    {
      "product": "CC#N.CC/C(C=O)=C(/C)S",
      "barrier": 50.0,
      "reaction_energy": -5.0,
      "error": 0.9
    },
    {
      "product": "CC=N.CCC(=C=O)C(C)=S",
      "barrier": 69.5,
      "reaction_energy": 8.4,
      "error": 0.8
    }
  ]
}

---

{
  "reactant": "BO.COOC",
  "reactions_kcal_mol": [
    {
      "product": "COOCBO.[H][H]",
      "barrier": 42.7,
      "reaction_energy": 1.1,
      "error": 0.4
    },
    {
      "product": "C.COOBO",
      "barrier": 57.1,
      "reaction_energy": -50.4,
      "error": 0.4
    }
  ]
}

---

{
  "reactant": "CC(CO)/N=C(/N)Cl",
  "reactions_kcal_mol": [
    {
      "product": "CC(CO)N=C=N.Cl",
      "barrier": 29.5,
      "reaction_energy": 19.2,
      "error": 0.6,
      "type": "loss of hydrogen chloride"
    }
  ]
}

---

{
  "reactant": "CC1(N)C(=S)CNC1=S",
  "reactions_kcal_mol": [
    {
      "product": "CC1(N)C(=S)CN=C1S",
      "barrier": 41.3,
      "reaction_energy": 8.5,
      "error": 0.6,
      "type": "[1,3] hydrogen shift"
    },
    {
      "product": "C[C@@]12N[C@]1([S-])[NH2+]CC2=S",
      "barrier": 67.7,
      "reaction_energy": 41.1,
      "error": 0.7
    },
    {
      "product": "C/C(N)=C(/S)NC=C=S",
      "barrier": 76.9,
      "reaction_energy": 38.4,
      "error": 2.1
    }
  ]
}